Calculated start, saddle point and product (gas phase, no zero-point energy; from a machine-learned potential, ±3 kJ/mol)

OCC1=C=C[C@H](O)C[C@@H]1F → O=C[C@H]1C=C[C@H](O)C[C@@H]1F

Start (Å)
O 1.69 -2.23 1.29
C 1.72 -0.82 1.36
C 0.38 -0.21 1.10
C -0.76 -0.84 0.87
C -1.72 -0.62 -0.02
C -1.32 0.25 -1.20
O -1.21 -0.52 -2.38
C -0.03 1.04 -0.90
C 0.25 1.21 0.61
F 1.41 1.95 0.78
H 0.92 -2.54 1.78
H 2.43 -0.48 0.61
H 2.10 -0.47 2.33
H -2.77 -0.87 0.11
H -2.14 0.97 -1.30
H -1.12 0.07 -3.13
H 0.82 0.50 -1.33
H -0.08 2.03 -1.37
H -0.56 1.75 1.11

Saddle point (Å), 132 kJ/mol above the start
O 1.44 -2.13 1.56
C 1.72 -0.79 1.63
C 0.53 -0.10 1.07
C -0.48 -1.01 0.86
C -1.43 -0.85 -0.09
C -1.29 0.22 -1.13
O -1.45 -0.37 -2.41
C 0.03 0.99 -1.01
C 0.38 1.24 0.46
F 1.54 1.98 0.55
H 0.08 -2.00 1.39
H 2.58 -0.54 0.98
H 1.96 -0.41 2.64
H -2.33 -1.45 -0.13
H -2.11 0.92 -0.94
H -1.56 0.33 -3.06
H 0.83 0.39 -1.46
H -0.03 1.94 -1.54
H -0.42 1.81 0.95

Product (Å), -214 kJ/mol from the start
O 1.05 -1.36 2.99
C 1.46 -0.56 2.18
C 0.98 -0.49 0.74
C -0.19 -1.39 0.47
C -1.21 -1.04 -0.31
C -1.31 0.29 -1.00
O -1.79 0.04 -2.32
C 0.03 1.00 -1.02
C 0.67 0.95 0.35
F 1.85 1.68 0.35
H -0.18 -2.35 0.97
H 1.84 -0.79 0.13
H 2.23 0.18 2.45
H -2.03 -1.72 -0.47
H -2.05 0.90 -0.46
H -1.96 0.88 -2.74
H 0.68 0.50 -1.73
H -0.08 2.04 -1.33
H 0.01 1.41 1.10

Changing bonds at start, saddle and product (Å; atoms numbered as listed): O1–H11 0.96, 1.38, 2.56; C2–H12 1.09, 1.10, 2.10; C3–H12 2.12, 2.10, 1.10; C4–H11 2.56, 1.25, 1.08


CC(P)C(=N)C=O → C[C@H]1P[C@]1(N)C=O

Start (Å)
C 1.60 -0.18 0.37
C 0.22 -0.43 -0.20
P -0.81 -1.66 0.76
C -0.61 0.82 -0.34
N -0.51 1.91 0.33
C -1.69 0.83 -1.38
O -1.83 -0.06 -2.19
H 2.18 -1.10 0.37
H 1.55 0.17 1.40
H 2.14 0.57 -0.21
H 0.29 -0.86 -1.20
H 0.18 -2.65 0.84
H -0.51 -1.13 2.03
H 0.26 1.86 1.00
H -2.33 1.72 -1.36

Saddle point (Å), 247 kJ/mol above the start
C 1.78 -0.23 0.21
C 0.37 -0.48 -0.28
P -0.86 -1.35 0.87
C -0.59 0.64 -0.30
N -0.74 1.32 0.86
C -1.65 0.75 -1.32
O -1.55 0.28 -2.43
H 2.31 -1.18 0.30
H 1.80 0.24 1.19
H 2.33 0.40 -0.49
H 0.35 -1.03 -1.22
H -0.22 -2.62 0.98
H -0.85 0.23 1.60
H 0.18 1.49 1.26
H -2.52 1.35 -1.00

Product (Å), 0 kJ/mol from the start
C 1.83 -0.19 0.52
C 0.58 -0.64 -0.18
P -0.74 -1.48 0.81
C -0.68 0.19 -0.05
N -0.74 1.36 0.77
C -1.51 0.29 -1.28
O -1.41 -0.43 -2.25
H 2.57 -1.00 0.52
H 1.64 0.08 1.56
H 2.28 0.66 0.01
H 0.70 -1.04 -1.18
H -1.32 -2.17 -0.28
H -0.94 1.16 1.74
H 0.11 1.90 0.72
H -2.25 1.11 -1.24

Changing bonds at start, saddle and product (Å; atoms numbered as listed): P3–H13 1.42, 1.74, 2.80; P3–C4 2.72, 2.32, 1.87; N5–H13 3.48, 1.32, 1.01